Calculated start, saddle point and product (electronic energies, gas phase; ±0.018 eV)

C=C=C(C[SiH3])PN → C=C/C(C[SiH3])=P/N ([1,3] hydrogen shift)

17
reactant, positions in Å
C 0.7 2.5 -1.2
C 0.4 1.3 -0.6
C 0.2 0.2 -0.0
C -0.6 -0.9 -0.6
Si -2.4 -0.7 -0.1
P 0.9 -0.1 1.6
N 2.0 -1.3 1.3
H 0.0 3.3 -1.0
H 1.5 2.6 -1.9
H -0.6 -0.9 -1.7
H -0.3 -1.9 -0.3
H -3.0 0.6 -0.6
H -3.2 -1.8 -0.6
H -2.5 -0.7 1.4
H 1.7 1.1 1.7
H 2.8 -1.1 0.7
H 2.3 -1.9 2.1

17
transition state, 1.53 eV above the reactant
C 0.5 2.4 -0.9
C 0.4 1.4 -0.1
C 0.3 0.0 0.1
C -0.5 -0.9 -0.7
Si -2.4 -0.7 -0.3
P 1.0 -0.0 1.7
N 2.1 -1.3 1.6
H 0.4 3.4 -0.6
H 0.8 2.3 -2.0
H -0.3 -0.8 -1.8
H -0.2 -2.0 -0.4
H -2.8 0.6 -0.7
H -3.1 -1.7 -1.2
H -2.6 -1.0 1.1
H 1.1 1.5 1.2
H 2.7 -1.4 0.8
H 2.5 -1.6 2.5

17
product, -0.84 eV relative to the reactant
C 0.2 2.4 -1.0
C 0.6 1.8 0.1
C 0.6 0.4 0.4
C 0.3 -0.6 -0.7
Si -1.6 -1.0 -0.6
P 1.1 0.0 1.9
N 1.1 -1.7 2.0
H 0.2 3.5 -1.1
H -0.1 1.8 -1.9
H 0.5 -0.1 -1.7
H 0.8 -1.5 -0.6
H -2.4 0.3 -0.6
H -2.0 -1.8 -1.7
H -1.8 -1.7 0.6
H 0.9 2.5 0.9
H 0.5 -2.2 1.4
H 1.2 -2.1 2.9

Changing bonds at start, saddle and product (Å; atoms numbered as listed): P6–H15 1.42, 1.65, 2.68; C2–H15 2.61, 1.48, 1.09


C=C(O)C(C)C1=COC1 → C=C(O)C(C)C(=C)C=O (ring opening)

19
reactant, positions in Å
C -2.0 0.1 -1.3
C -1.4 -0.2 -0.2
O -1.7 -1.2 0.7
C -0.2 0.6 0.4
C 0.2 1.8 -0.4
C 1.0 -0.3 0.5
C 2.3 -0.3 0.2
O 2.6 -1.5 0.7
C 1.2 -1.7 1.1
H -1.7 0.9 -2.0
H -2.9 -0.5 -1.6
H -2.5 -1.7 0.3
H -0.5 0.9 1.4
H 1.0 2.4 0.0
H -0.7 2.5 -0.5
H 0.5 1.5 -1.4
H 3.0 0.3 -0.3
H 0.8 -2.5 0.7
H 1.2 -1.7 2.2

19
transition state, 1.21 eV above the reactant
C -2.1 0.2 -1.3
C -1.4 -0.1 -0.1
O -1.8 -1.2 0.7
C -0.2 0.6 0.4
C 0.2 1.8 -0.4
C 1.0 -0.4 0.5
C 2.3 -0.4 0.0
O 2.9 -1.3 0.7
C 1.0 -1.7 1.2
H -1.7 1.0 -1.9
H -2.9 -0.3 -1.6
H -2.5 -1.6 0.3
H -0.4 0.8 1.4
H 1.1 2.3 0.1
H -0.6 2.5 -0.4
H 0.5 1.6 -1.4
H 2.8 0.1 -0.7
H 1.2 -2.6 0.7
H 0.6 -1.8 2.2

19
product, -1.08 eV relative to the reactant
C -1.6 0.4 -1.6
C -1.3 -0.1 -0.4
O -1.9 -1.3 0.0
C -0.2 0.4 0.5
C 0.3 1.7 0.2
C 0.9 -0.7 0.7
C 1.6 -1.0 -0.5
O 2.6 -1.8 -0.5
C 1.2 -1.2 1.9
H -1.1 1.3 -1.9
H -2.4 0.0 -2.2
H -2.5 -1.6 -0.6
H -0.7 0.4 1.5
H 1.0 2.1 0.9
H -0.5 2.5 0.1
H 0.9 1.7 -0.8
H 1.3 -0.6 -1.5
H 2.0 -1.9 1.9
H 0.6 -1.0 2.8

Changing bonds at start, saddle and product (Å; atoms numbered as listed): O8–C9 1.47, 1.99, 2.83